Calculated relative energies of isomers, kcal/mol (gas phase, no zero-point energy; best shapes found; from a machine-learned potential, ±0.5 kcal/mol)

| isomer | energy |
|---|---|
| ClCN1CC=NC1 | 0.0 |
| C=CNC/N=C/Cl | 14.5 |
| C=NC/C=N/CCl | 16.9 |
| [C-]#[N+]CN(C)CCl | 19.6 |
| C=NC/N=C\CCl | 20.2 |

| isomer | energy |
|---|---|
| CB(C=O)N[SiH](O)CO | 0.0 |
| C[B-]12CO[SiH](CO)[O+]1N2 | 49.1 |
| C[B-]1(C=O)O[NH+]1[SiH2]CO | 86.8 |
| C[B-]1(C=O)N[O+]1[SiH2]CO | 93.2 |